Easiest computed reactions found for O=[N+]([O-])CS(=O)(=O)Cl, by partner (gas phase, electronic energies; reactants and products apart; closed-shell steps only; from a machine-learned potential, ±3 kJ/mol)

| partner | products | barrier (kJ/mol) | reaction energy (kJ/mol) |
|---|---|---|---|
| phosphine | O=S(=O)(Cl)CN1O[PH3]O1 | 105 | -39 |
| dimethylborane | CB(C)O[SH](=O)(Cl)C[N+](=O)[O-] | 75 | -39 |
| methyl hydroperoxide | COOS(=O)(O)(Cl)C[N+](=O)[O-] | 184 | 125 |
| methylborane | CBCl.O=[N+]([O-])C[SH](=O)=O | 130 | -134 |
| hydrogen chloride | O=[N+]([O-])CS(=O)(O)(Cl)Cl | 167 | 165 |